Calculated reactions, lowest barriers found (gas phase, no zero-point energy; reactants and products apart; closed-shell steps only; machine-learned potential)

reaction, barrier, reaction energy (kcal/mol)
BrCC1CO1.C=CC(=C)OC>>C=C[C@]1(OC)CC[C@@H](CBr)O1  55.2 ± 2.1  -49.8 ± 0.8
BrCC1CO1.C=CC(=C)OC>>CO/C(C)=C/C[C@H](Br)[C@H]1CO1  55.3 ± 2.1  -19.6 ± 0.8
BrCC1CO1.C=CC(=C)OC>>C/C=C(\C[C@H]1O[C@@H]1CBr)OC  60.5 ± 0.8  -24.8 ± 0.8
C=CC(C)(CBr)CN=C>>C=NCC/C=C(/C)CBr  29.7 ± 0.6  -2.9 ± 0.6
C=CC(C)(CBr)CN=C>>C=CC(=C)CBr.C=NC  55.7 ± 0.6  22.1 ± 0.6
C=CC(C)(CBr)CN=C>>C=C=C(C)CBr.C=NC  65.2 ± 0.6  33.9 ± 0.6
C=CC(C)(CBr)CN=C>>C=CC1(CBr)CCNC1  95.4 ± 0.7  -10.1 ± 0.6
BC.CC(C)CBr>>CBCC(C)CBr.[H][H]  25.8 ± 0.5  1.1 ± 0.5
BC.CC(C)CBr>>CBBr.CC(C)C  45.1 ± 0.5  -34.6 ± 0.5
O=C(O)CBr.[N-]=[N+]=N>>[N-]=[N+]=NC(O)(O)CBr  30.0 ± 0.6  0.0 ± 0.6
O=C(O)CBr.[N-]=[N+]=N>>OC1(CBr)NN=NO1  31.9 ± 0.6  16.5 ± 0.6
O=C(O)CBr.[N-]=[N+]=N>>N=NN(CBr)C(=O)O  76.8 ± 0.6  -11.4 ± 0.6
O=C(O)CBr.[N-]=[N+]=N>>Br.[N-]=[N+]=NCC(=O)O  79.4 ± 0.6  0.5 ± 0.6
CSCBr.NN>>CS.NNCBr  77.2 ± 0.4  -2.4 ± 0.4
Br.N#Cc1ccc(CBr)cc1>>N=C(Br)c1ccc(CBr)cc1  30.0 ± 0.8  -5.9 ± 0.8
Br.N#Cc1ccc(CBr)cc1>>N#C[C@@H]1C=C[C@](Br)(CBr)C=C1  40.6 ± 0.8  17.2 ± 0.8
Br.N#Cc1ccc(CBr)cc1>>N#CC1=CCC(Br)(CBr)C=C1  42.6 ± 0.8  12.0 ± 0.8
Br.N#Cc1ccc(CBr)cc1>>N#CC1=CC=C(CBr)C(Br)C1  45.8 ± 0.8  9.2 ± 0.8
Br.N#Cc1ccc(CBr)cc1>>N#CC1=CC=C(CBr)CC1Br  45.9 ± 0.8  10.2 ± 0.8
Br.N#Cc1ccc(CBr)cc1>>N#CC1=C[C@H](Br)[C@@H](CBr)C=C1  48.3 ± 0.8  13.7 ± 0.8
Br.N#Cc1ccc(CBr)cc1>>N#C[C@H]1C=CC(CBr)=C[C@@H]1Br  49.9 ± 0.8  16.0 ± 0.8
Br.N#Cc1ccc(CBr)cc1>>N#CC1(Br)C=CC(CBr)=CC1  50.4 ± 1.0  18.2 ± 0.8
CO.O=[N+]([O-])CBr>>CO[N+]([O-])(O)CBr  40.6 ± 0.5  27.7 ± 0.5
CO.O=[N+]([O-])CBr>>Br.COC[N+](=O)[O-]  55.0 ± 0.5  -4.2 ± 0.5
CO.O=[N+]([O-])CBr>>COCBr.O=NO  61.2 ± 0.5  -7.5 ± 0.5
C[C+](CCO)B(O)O>>C=C(CC[OH2+])B(O)O  1.4 ± 0.6  -19.8 ± 0.6
C[C+](CCO)B(O)O>>CC(CC=[OH+])B(O)O  7.2 ± 0.6  -24.7 ± 0.6
C[C+](CCO)B(O)O>>OB(O)C1CC[OH+]C1  9.2 ± 0.6  -24.1 ± 0.6
C[C+](CCO)B(O)O>>C[C+](CO)CB(O)O  15.1 ± 0.6  -14.2 ± 0.6
C[C+](CCO)B(O)O>>C=C(C)B(O)[OH+]CO  20.8 ± 0.6  0.7 ± 0.6